[1,3] shift of a group: 11 computed examples (electronic energies, gas phase; closed-shell steps only)

(reaction energy; eV)
CN1C=NC(C)(Cl)N=C1>>CC1=NC(Cl)N(C)C=N1  -0.15 ± 0.03
C[C@H]1O[C@@H](Cl)C=C1O>>C[C@H]1OC=C[C@@]1(O)Cl  0.05 ± 0.02
C=C=C[C@]1(F)OC(Cl)(Cl)[C@@H]1C>>C=C1C=C(F)C(C)C(Cl)(Cl)O1  -1.23 ± 0.03
C#CSN=C=C(OC)SS>>C#CS/N=C(\S)C(=S)OC  -0.91 ± 0.03
CO/C=[O+]/C(F)(F)F>>C[O+](C=O)C(F)(F)F  0.88 ± 0.02
CC/N=N/C(=S)OC>>CC/N=N/C(=O)SC  -0.65 ± 0.02
CC1=C(Br)C(Cl)P1C>>CP1C=C(Br)C1(C)Cl  0.08 ± 0.02
OC#CC(S)CS>>OC(S)=C=CCS  -0.36 ± 0.02
CC[C@]1(C)C[C@@H]1N=C=O>>CCC1(C)CC=NC1=O  -0.65 ± 0.03
C1=CCOCOC1>>C=CC1COCO1  0.05 ± 0.01
CN1CCSC1>>C[N+]1(C[S-])CC1  2.01 ± 0.02